Calculated reactions, lowest barriers found (gas phase, electronic energies; relative to separate molecules; ±0.8 kcal/mol)

C=C1O[C@H]2S[C@@H]12.CO[Si]1(C)CN1
- C=C1O[Si@@](C)(OC)NC[C@H]1C=S: Ea = 29.6 kcal/mol, reaction energy -107.2 kcal/mol

---

C=N/C(O)=C/Br.CNC1(S)CC1
- C/N=C(/O)[C@H](Br)[C@@H]1C[C@@]1(S)NC: Ea = 53.0 kcal/mol, reaction energy -32.3 kcal/mol
- C/N=C(/O)[C@H](Br)[C@H]1C[C@]1(S)NC: Ea = 56.0 kcal/mol, reaction energy -31.7 kcal/mol
- O/C(CBr)=N/CCNC1(S)CC1: Ea = 57.2 kcal/mol, reaction energy -30.1 kcal/mol

---

C/N=C1/OC1=C=O
- CN=C=C1OC1=O: Ea = 29.1 kcal/mol, reaction energy -9.2 kcal/mol